Calculated reaction energies (gas phase, no zero-point energy; products apart; closed-shell steps only; ±0.6 kcal/mol)

reactant: C=C(C)/C(=C/Cl)CCO
product: CC1=C(CCO)C(Cl)C1
reaction energy: +3.3 kcal/mol

reactant: C=C(C)/C(=C/Cl)CCO
product: CC1COCC/C1=C\Cl
reaction energy: -9.5 kcal/mol

reactant: C=C(C)/C(=C/Cl)CCO
product: C=C(C)[C@@]1(CCl)C[C@@H]1O
reaction energy: +8.9 kcal/mol

reactant: C=C(C)/C(=C/Cl)CCO
product: C=C/C(=C\Cl)C(=C)C.O
reaction energy: +11.6 kcal/mol

reactant: C=C(C)/C(=C/Cl)CCO
product: C=C(C)[C@@H]1CCO[C@@H]1Cl
reaction energy: -10.3 kcal/mol

reactant: C=C(C)/C(=C/Cl)CCO
product: C=C(C)/C(C)=C/Cl.C=O
reaction energy: +17.9 kcal/mol


reactant: CC[Si@@]1(O)O[C@H]1Br
product: CC[Si](O)(Br)C=O
reaction energy: -24.4 kcal/mol

reactant: CC[Si@@]1(O)O[C@H]1Br
product: CC.O=[Si]1OC1Br
reaction energy: +50.0 kcal/mol


reactant: C[C@@H](N)[C@]1(C)CC[C@@H]1C
product: C=C(C)C(C)N.C=CC
reaction energy: +19.6 kcal/mol

reactant: C[C@@H](N)[C@]1(C)CC[C@@H]1C
product: C=C[C@]1(C)CC[C@@H]1C.N
reaction energy: +15.8 kcal/mol

reactant: C[C@@H](N)[C@]1(C)CC[C@@H]1C
product: C=CCC[C@@H](C)[C@@H](C)N
reaction energy: -0.5 kcal/mol

reactant: C[C@@H](N)[C@]1(C)CC[C@@H]1C
product: CC=N.C[C@H]1CC[C@@H]1C
reaction energy: +18.0 kcal/mol

reactant: C[C@@H](N)[C@]1(C)CC[C@@H]1C
product: C=C([C@@H](C)N)[C@@H](C)CC
reaction energy: -2.2 kcal/mol


reactant: CCN(C)C1CC1
product: C=CCN(C)CC
reaction energy: -4.2 kcal/mol

reactant: CCN(C)C1CC1
product: C=C.CNC1CC1
reaction energy: +22.6 kcal/mol

reactant: CCN(C)C1CC1
product: C/C=C\N(C)CC
reaction energy: -6.8 kcal/mol

reactant: CCN(C)C1CC1
product: C=C(C)N(C)CC
reaction energy: -12.2 kcal/mol